Lowest calculated barriers found (gas phase, electronic energies; products in contact)

O=C(CB(O)O)O[O-]

| product | reaction energy (kcal/mol) | barrier (kcal/mol) | kind |
|---|---|---|---|
| O=C(C=[B-](O)O)OO | -4.7 ± 0.6 | 13.8 ± 0.6 | [1,4] hydrogen shift |

CC(=O)NCC(=O)O[O-]

| product | reaction energy (kcal/mol) | barrier (kcal/mol) | kind |
|---|---|---|---|
| CC(=O)N/C=C(\[O-])OO | +8.5 ± 0.6 | 24.3 ± 0.7 | [1,4] hydrogen shift |
| CC(=O)N/C=C(/[O-])OO | +10.5 ± 0.6 | 28.6 ± 0.7 | [1,4] hydrogen shift |
| CC(=N)[O-].O=C1COO1 | +30.8 ± 0.6 | 42.5 ± 0.6 |  |
| CC1=NCC([O-])(OO)O1 | +11.5 ± 0.7 | 45.0 ± 0.6 |  |
| CC1(O)NC=C(O[O-])O1 | +51.0 ± 0.7 | 74.6 ± 0.7 |  |

CC(=O)O[O-]

| product | reaction energy (kcal/mol) | barrier (kcal/mol) | kind |
|---|---|---|---|
| CC1([O-])OO1 | +9.1 ± 0.2 | 11.5 ± 0.2 | ring closure (ring of 3) |
| C=C([O-])OO | +5.9 ± 0.2 | 20.0 ± 0.2 | [1,4] hydrogen shift |
| C=C(O)O[O-] | +28.7 ± 0.2 | 66.6 ± 0.2 | [1,3] hydrogen shift |
| COC(=O)[O-] | -74.6 ± 0.2 | 70.3 ± 2.0 |  |

C#CCCC(=O)O[O-]

| product | reaction energy (kcal/mol) | barrier (kcal/mol) | kind |
|---|---|---|---|
| C#CCCC1([O-])OO1 | +7.5 ± 0.3 | 13.6 ± 0.3 | ring closure (ring of 3) |
| C#CC/C=C(/[O-])OO | +7.2 ± 0.3 | 22.5 ± 0.3 | [1,4] hydrogen shift |
| O=C1CC/C(=C\[O-])O1 | -83.7 ± 0.3 | 31.5 ± 0.4 |  |
| O=C1CC[C-]=COO1 | +13.2 ± 0.4 | 31.8 ± 0.4 | ring closure (ring of 7) |
| C=C=COCC(=O)[O-] | -56.8 ± 0.3 | 55.7 ± 0.3 |  |

O=C(CC1CO1)O[O-]

| product | reaction energy (kcal/mol) | barrier (kcal/mol) | kind |
|---|---|---|---|
| O=C1CC(C[O-])OO1 | -12.3 ± 0.4 | 8.1 ± 0.3 |  |
| [O-]C1(CC2CO2)OO1 | +5.8 ± 0.3 | 9.5 ± 0.3 | ring closure (ring of 3) |
| [O-]/C(=C/C1CO1)OO | -0.2 ± 0.3 | 17.0 ± 0.3 | [1,4] hydrogen shift |
| O=C(C/C=C/[O-])OO | -20.8 ± 0.3 | 46.4 ± 2.0 |  |
| C=C([O-])CC(=O)OO | -26.9 ± 0.3 | 49.9 ± 2.0 |  |
| O=C1C[CH-]OCOO1 | +24.4 ± 0.4 | 60.2 ± 0.4 | [1,5] shift of a group |

O=C(C[N+](=O)[O-])O[O-]

| product | reaction energy (kcal/mol) | barrier (kcal/mol) | kind |
|---|---|---|---|
| O=[N+]([O-])CC1([O-])OO1 | -0.9 ± 0.6 | 9.9 ± 0.6 | ring closure (ring of 3) |
| O=C1COO1.O=N[O-] | -5.1 ± 0.6 | 11.2 ± 0.6 |  |
| O=NOCC(=O)O[O-] | +4.6 ± 0.6 | 47.8 ± 2.1 | [1,2] shift of a group |
| O=C([O-])OC[N+](=O)[O-] | -89.9 ± 0.6 | 51.5 ± 0.8 |  |

CC(=O)CC(=O)O[O-]

| product | reaction energy (kcal/mol) | barrier (kcal/mol) | kind |
|---|---|---|---|
| CC(=O)/C=C(\[O-])OO | -12.2 ± 0.3 | 9.9 ± 0.3 | [1,4] hydrogen shift |
| C=C([O-])CC(=O)OO | +7.7 ± 0.3 | 23.3 ± 0.3 | [1,6] hydrogen shift |

COCC(=O)O[O-]

| product | reaction energy (kcal/mol) | barrier (kcal/mol) | kind |
|---|---|---|---|
| COCC1([O-])OO1 | +8.3 ± 0.3 | 12.8 ± 0.3 | ring closure (ring of 3) |
| CO/C=C(\[O-])OO | +10.2 ± 0.3 | 22.8 ± 0.3 | [1,4] hydrogen shift |
| CO.[O-]C1=COO1 | +20.7 ± 0.3 | 37.4 ± 0.3 | loss of methanol |
| [O-]C1(OO)COC1 | +16.5 ± 0.3 | 43.9 ± 0.3 |  |
| COOC(=O)C[O-] | +12.7 ± 0.3 | 61.9 ± 0.4 | [1,5] shift of a group |
| CO/C=C(/[O-])OO | +11.0 ± 0.3 | 70.9 ± 0.3 |  |

NC(=O)CC(=O)O[O-]

| product | reaction energy (kcal/mol) | barrier (kcal/mol) | kind |
|---|---|---|---|
| N=C([O-])CC(=O)OO | +0.2 ± 0.6 | 2.8 ± 0.6 | [1,6] hydrogen shift |
| NC(=O)/C=C(/[O-])OO | -10.0 ± 0.6 | 6.7 ± 0.6 | [1,4] hydrogen shift |
| NOC(=O)CC(=O)[O-] | -36.1 ± 0.6 | 26.3 ± 0.6 |  |

CSCC(=O)O[O-]

| product | reaction energy (kcal/mol) | barrier (kcal/mol) | kind |
|---|---|---|---|
| CS/C=C(\[O-])OO | -2.4 ± 0.5 | 15.6 ± 0.5 | [1,4] hydrogen shift |
| CS(=O)CC(=O)[O-] | -66.9 ± 0.5 | 23.5 ± 0.5 | [1,4] shift of a group |
| C[S-].O=C1COO1 | +17.8 ± 0.5 | 28.2 ± 0.5 |  |
| C=C([O-])OO.C=S | +22.5 ± 0.5 | 31.1 ± 0.5 |  |
| COOC(=O)C[S-] | -1.1 ± 0.5 | 58.0 ± 0.5 | [1,5] shift of a group |

Cc1ccc(CC(=O)O[O-])cc1

| product | reaction energy (kcal/mol) | barrier (kcal/mol) | kind |
|---|---|---|---|
| Cc1ccc(/C=C(/[O-])OO)cc1 | -3.7 ± 0.5 | 15.4 ± 0.5 | [1,4] hydrogen shift |
| Cc1ccc(CC2([O-])OO2)cc1 | +8.8 ± 0.5 | 19.3 ± 0.5 | ring closure (ring of 3) |
| CC1=CC=C(CC(=O)[O-])[C@@H]2O[C@H]12 | -31.6 ± 0.5 | 27.8 ± 0.5 |  |
| Cc1ccc(/C=C(\[O-])[OH+][O-])cc1 | +33.9 ± 0.5 | 65.5 ± 0.5 | [1,3] hydrogen shift |
| Cc1ccc(/C=C(/[O-])[OH+][O-])cc1 | +38.9 ± 0.5 | 68.5 ± 0.5 | [1,3] hydrogen shift |
| Cc1cc[c-]cc1.O=C1COO1 | +68.2 ± 0.5 | 71.2 ± 0.5 |  |

C#CCC(=O)O[O-]

| product | reaction energy (kcal/mol) | barrier (kcal/mol) | kind |
|---|---|---|---|
| C#CCC1([O-])OO1 | +8.3 ± 0.3 | 11.8 ± 0.3 | ring closure (ring of 3) |
| C#C/C=C(\[O-])OO | -6.8 ± 0.3 | 12.1 ± 0.3 | [1,4] hydrogen shift |
| O=C1C[C-]=COO1 | +7.3 ± 0.3 | 20.7 ± 0.3 | ring closure (ring of 6) |
| [C-]#CCC(=O)OO | +13.3 ± 0.3 | 38.8 ± 0.3 | [1,6] hydrogen shift |